Computed reactions and their energies (electronic energies, gas phase; reactants and products apart; closed-shell steps only; machine-learned potential, ±0.8 kcal/mol)

**C[C@@]1(N)C[C@H]1F.O=C=C(O)S**
- C[C@@]1(N)O/C(=C(/O)S)C[C@H]1F: energy change -54 kcal/mol

* * *

**C/N=C(\F)OC.NOC1CNC1**
- C/N=C(/OC)N1CC(ON)C1.F: energy change -11 kcal/mol
- CNC(F)(NOC1CNC1)OC: energy change -17 kcal/mol
- C/N=C(\F)NOC1CNC1.CO: energy change 3 kcal/mol

* * *

**C=N/C(CC)=C(/C)NC**
- CCC1=NCC1(C)NC: energy change 5 kcal/mol
- CC/N=C(/CC)C(C)=N: energy change -9 kcal/mol
- C/N=C1\CCC1(C)NC: energy change 6 kcal/mol

* * *

**CCCSC=S.FCC#CON1OO1**
- CCCSC(S)C(=C=CF)ON1OO1: energy change -23 kcal/mol

* * *

**O[C@@H](F)[C@H]1CC=C1OC#CF**
- C=C/C(=C\C(O)F)OC#CF: energy change -6 kcal/mol
- F.O=CC1CC=C1OC#CF: energy change 12 kcal/mol
- O[C@@H](F)[C@H]1C=C[C@]12O/C2=C\F: energy change -26 kcal/mol
- FC#COC1=CCC1.O=CF: energy change 9 kcal/mol

* * *

**CCCC(CC)CCC**
- CC/C=C/CC.CCC: energy change 21 kcal/mol